Computed activation energies (electronic energies, gas phase; closed-shell steps only; machine-learned potential, ±0.7 kcal/mol)

**CBCC(C)=C=C(O)CC**
→ CBC/C(C)=C\C(=O)CC: barrier 47.1 kcal/mol  ([1,3] hydrogen shift)
→ CBC.CC#CC(=O)CC: barrier 67.9 kcal/mol
→ C=C(C#CCC)CBC.O: barrier 71.3 kcal/mol  (loss of water)
→ C.CBCC#CC(=O)CC: barrier 79.5 kcal/mol  (loss of methane)
→ CBCC(C)=C=C=CC.O: barrier 82.4 kcal/mol  (loss of water)
→ C.CBCC#C/C(O)=C/C: barrier 89.1 kcal/mol  (loss of methane)
→ CBCC(C)=C=C=O.CC: barrier 93.2 kcal/mol  (loss of ethane)


**O=CC1=C=NC(Br)=C=NC1**
→ N#CC1(C=O)CN1C#CBr: barrier 18.2 kcal/mol  ([3,3] sigmatropic shift)
→ BrC1=NC2=C3CN=C1OC32: barrier 52.1 kcal/mol


**CC1(C)CCN=CN1**
→ C=C(C)C.C=NC=N: barrier 60.9 kcal/mol  (retro-[4+2] cycloaddition)
→ CC1(C)CCN[C]N1: barrier 71.4 kcal/mol  ([1,2] hydrogen shift)
→ C.CC1=NC=NCC1: barrier 97.2 kcal/mol  (loss of methane)
→ CC/N=C\N=C(C)C: barrier 105.7 kcal/mol


**CCOC(C)C(O)(F)F**
→ CCOC(C)C(=O)F.F: barrier 44.6 kcal/mol  (loss of hydrogen fluoride)
→ CCOC(F)(F)C(C)O: barrier 73.5 kcal/mol
→ CC.CC(=O)C(O)(F)F: barrier 85.0 kcal/mol  (loss of ethane)
→ CCOC(C)=C(F)F.O: barrier 93.1 kcal/mol  (loss of water)
→ CCOCC.O=C(F)F: barrier 97.3 kcal/mol